Computed activation energies (electronic energies, gas phase; closed-shell steps only)

From C[C@H]1CS[C@H]2CCC[C@@]12C
- C[C@@H](CS)[C@@]1(C)C=CCC1: activation energy 73.0 ± 0.7 kcal/mol
- CC(C)C1(C)CCCC1=S: activation energy 93.2 ± 2.1 kcal/mol
- C=C1SC[C@H](C)[C@]1(C)CC: activation energy 104.8 ± 2.1 kcal/mol